Computed reactions, easiest found (gas phase, no zero-point energy)

Start: C=C(C)C(=O)C(=O)B(O)O

| product | barrier (kJ/mol) | reaction energy (kJ/mol) | kind |
|---|---|---|---|
| C=C(C)C(=C=O)OB(O)O | 170 ± 9 | -40 ± 3 | [1,3] shift of a group |
| C=C(C)C1(O)OB(O)C1=O | 210 ± 3 | 93 ± 3 |  |
| CC1=C(C(=O)B(O)O)OC1 | 214 ± 3 | 93 ± 3 | ring closure (ring of 4) |
| CC1(C)OB(O)C(=O)C1=O | 274 ± 3 | 2 ± 3 |  |
| CC1COB(O)C(=O)C1=O | 321 ± 3 | 2 ± 3 |  |